Isomers, calculated energies in kJ/mol (gas phase, no zero-point energy; best shapes found; ±3 kJ/mol)

isomer,energy
CNN1COC(=O)C1C,0
CNN1COC(O)=C1C,108
CNN(CO)C(C)=C=O,145
C[C@@H]1N2CO[C@]1(O)N2C,145